Calculated reactions, lowest barriers found (gas phase, no zero-point energy; relative to the pair in contact; products in contact; machine-learned potential)

reaction, barrier, reaction energy (kcal/mol)
C=C=CSC.[CH2-]C#N>>CC#N.[CH-]=C=CSC  9.8 ± 0.6  -4.4 ± 0.6
C=C=CSC.[CH2-]C#N>>[CH2-]/C(=C/SC)CC#N  10.3 ± 0.6  -31.9 ± 0.6
C=C=CSC.[CH2-]C#N>>CS/C=[C-]/CCC#N  12.5 ± 0.6  -9.4 ± 0.6
C=C=CSC.[CH2-]C#N>>C#CCCC#N.C[S-]  13.2 ± 0.6  -22.7 ± 0.6
C=C=CSC.[CH2-]C#N>>C=[C-]C(CC#N)SC  14.2 ± 0.6  -6.5 ± 0.6
C=C=CC.O=P([O-])(O)O>>C/C=C(\C)OP(=O)([O-])O  25.6 ± 0.6  -22.7 ± 0.6
C=C=CC.O=P([O-])(O)O>>C=C(CC)OP(=O)([O-])O  26.9 ± 0.6  -23.9 ± 0.6
C=C=CC(=O)OC.O=P([O-])(O)O>>C=C(/C=C(\[O-])OC)OP(=O)(O)O  15.8 ± 0.8  -13.1 ± 0.8
C=C=CC(=O)OC.O=P([O-])(O)O>>C=C(/C=C(/[O-])OC)OP(=O)(O)O  18.4 ± 0.9  -6.5 ± 0.8
C=C=CCl.[F-]>>FC/[C-]=C/Cl  11.3 ± 0.3  6.7 ± 0.4
C=C=CCC.[F-]>>[CH2-]/C(F)=C/CC  14.2 ± 0.4  4.2 ± 0.4
C=C=CCC.[F-]>>[CH2-]/C(F)=C\CC  16.8 ± 0.4  1.7 ± 0.4
C=C=CCC.[F-]>>C=[C-]C(F)CC  17.7 ± 0.4  16.1 ± 0.4
C=C=CCC.[F-]>>CC/C=[C-]/CF  18.1 ± 0.4  16.2 ± 0.4
C=C=CCC.[F-]>>C#C[CH2-].CCF  50.2 ± 0.4  29.5 ± 0.4
C=C=CCC.[F-]>>C=C.C=C=C.[F-]  50.4 ± 0.4  18.4 ± 0.4
C=C=Cc1ccc(Cl)cc1.[F-]>>C=C(F)[CH-]c1ccc(Cl)cc1  14.0 ± 0.8  -8.3 ± 0.8
C=C=Cc1ccc(Cl)cc1.[F-]>>F.[CH-]=C=Cc1ccc(Cl)cc1  18.3 ± 0.8  -0.2 ± 0.8
C=C=Cc1ccc(Cl)cc1.[F-]>>C=[C-]/C=C(/C=C\[C]Cl)\C=C\F  81.5 ± 0.8  72.9 ± 0.8
C=C=Cc1ccc(Cl)cc1.[F-]>>C#C/C=C\C(C=C=C)=C\F.[Cl-]  85.8 ± 0.8  47.5 ± 0.8
C=C=CCC#N.[F-]>>F.[CH-]=C=CCC#N  7.0 ± 0.5  0.3 ± 0.5
C=C=CCc1ccccc1.[F-]>>C=[C-]/C=C/c1ccccc1.F  9.5 ± 0.8  5.9 ± 0.8
C=C=CCc1ccccc1.[F-]>>C=[C-]C(F)Cc1ccccc1  25.0 ± 0.8  21.9 ± 0.8
C=C=CCc1ccccc1.[F-]>>FC/[C-]=C/Cc1ccccc1  32.5 ± 0.9  22.6 ± 0.8
C=C=CCc1ccccc1.[F-]>>C#C[CH2-].FCc1ccccc1  82.6 ± 0.8  36.9 ± 0.8
C=C=CCc1ccccc1.[F-]>>C=C=CCF.[c-]1ccccc1  101.4 ± 0.9  58.8 ± 0.8
C=C=CC#CC.[F-]>>C=C=C/[C-]=C(/C)F  12.8 ± 0.5  8.1 ± 0.5
C=C=COC.[F-]>>C=[C-]C(F)OC  11.3 ± 0.4  7.5 ± 0.4
C=C=COC.[F-]>>[CH2-]/C(F)=C/OC  14.1 ± 0.4  6.6 ± 0.4
C=C=COC.[F-]>>C=C=C=O.F.[CH3-]  38.7 ± 2.0  27.7 ± 2.1
C=C=COc1ccccc1.[F-]>>C=[C-]C(F)Oc1ccccc1  14.3 ± 0.8  10.3 ± 0.8
C=C=COc1ccccc1.[F-]>>[CH2-]/C(F)=C\Oc1ccccc1  15.6 ± 0.8  0.6 ± 0.8
C=C=COc1ccccc1.[F-]>>C=C=CF.[O-]c1ccccc1  38.9 ± 0.8  -2.2 ± 0.8
C=C=CO.[OH3+]>>C/C([OH2+])=C\O  6.3 ± 0.2  -26.4 ± 0.2